Partners for Nc1ccc(C2CO2)cc1: lowest calculated barriers found (gas phase, no zero-point energy; relative to separate molecules; ±0.9 kcal/mol)

barrier and reaction energy in kcal/mol
formonitrile oxide → NC1=CC=C([C@@H]2CO2)[C@H]2C=NO[C@@H]12   18.6   -17.4
dimethylamine → CN(C)CC(O)c1ccc(N)cc1   44.8   -34.5
hydroxyborane → NC1=CCC([C@@H]2CO2)=C[C@H]1BO   41.7   0.2
hydrogen cyanide → N[C@]12C=C[C@]([C@@H]3CO3)(C=C1)C=N2   41.0   24.7
methylborane → CB[C@@H]1C=C([C@@H]2CO2)CC=C1N   35.2   -0.7
phosphaethene → N=C1C=CC([C@@H]2CO2)=C[C@@H]1CP   24.8   3.2
hydrogen chloride → N[C@]1(Cl)C=C[C@H]([C@@H]2CO2)C=C1   31.5   18.2